Computed reactions and their energies (gas phase, electronic energies; reactants and products apart; closed-shell steps only)

Start: C=NCC(C)(Cl)C(C)C
→ C=NCC(=C)C(C)C.Cl: energy change 21.8 ± 0.6 kcal/mol
→ C=N/C=C(\C)C(C)C.Cl: energy change 15.4 ± 0.6 kcal/mol
→ C=NCC(C)=C(C)C.Cl: energy change 20.8 ± 0.6 kcal/mol
→ C=C(Cl)C(C)C.C=NC: energy change 26.3 ± 0.6 kcal/mol
→ C=NC(C)(Cl)CC(C)C: energy change -1.7 ± 0.6 kcal/mol
Start: CC(C)=C(N=O)C(=O)CF
→ C=C(C)/C(N=O)=C(\O)CF: energy change 8.3 ± 0.7 kcal/mol
→ C=C(C)/C([NH+]=O)=C(\[O-])CF: energy change -4.0 ± 0.7 kcal/mol
→ CC1(C)OC(CF)=C1N=O: energy change 17.5 ± 0.7 kcal/mol
Start: C=CC(=O)CF.C=[O+][O-]
→ C=CC1(CF)OCOO1: energy change -50.4 ± 0.6 kcal/mol
→ O=C(CF)C1COOC1: energy change -63.5 ± 0.6 kcal/mol
→ C=O.O=C(CF)C1CO1: energy change -75.6 ± 0.7 kcal/mol
Start: C[C@H]1O[C@H](C)C1(C)C
→ C=CC(C)(C)C(C)O: energy change -4.2 ± 0.3 kcal/mol
Start: CC=C=C(Cl)SC
→ C=[S+][C-](Cl)/C=C/C: energy change 13.8 ± 0.5 kcal/mol
→ C/C=C(\Cl)[C]SC: energy change 22.4 ± 0.5 kcal/mol
→ CSC#CC(C)Cl: energy change -0.6 ± 0.5 kcal/mol
→ C=CC#CSC.Cl: energy change 15.2 ± 0.5 kcal/mol
→ C=S.CCC#CCl: energy change 33.0 ± 0.5 kcal/mol
→ C/C=C(/C)C(=S)Cl: energy change -20.2 ± 0.5 kcal/mol
→ C.CC#CC(=S)Cl: energy change 12.6 ± 0.5 kcal/mol
Start: C=CC(=O)CO.O
→ OC/C=C(\O)CO: energy change -1.1 ± 0.3 kcal/mol
→ C=CC(O)(O)CO: energy change -7.9 ± 0.3 kcal/mol
→ O=C(CO)CCO: energy change -13.3 ± 0.3 kcal/mol
→ CC(O)C(=O)CO: energy change -14.6 ± 0.3 kcal/mol
Start: C1CN2COC1P2
→ OCN1CCC=P1: energy change -9.2 ± 0.5 kcal/mol
→ PN1CC=COC1: energy change 4.6 ± 0.5 kcal/mol
→ CCC1OCN=P1: energy change -3.4 ± 0.5 kcal/mol
→ OCN1CC=CP1: energy change -3.5 ± 0.5 kcal/mol
→ COC1CCN=P1: energy change 4.5 ± 0.5 kcal/mol
→ CCN1COC=P1: energy change 2.0 ± 0.5 kcal/mol
Start: N#CC(O)(Cc1ccco1)C1CCC1
→ Cc1ccco1.N#CC(=O)C1CCC1: energy change 16.9 ± 1.0 kcal/mol
→ C1CCC1.N#CC(=O)Cc1ccco1: energy change 22.9 ± 1.0 kcal/mol
Start: C=CC(=O)CC=O.FB(F)F
→ O=CCC(=O)C(CF)B(F)F: energy change 21.5 ± 0.8 kcal/mol
→ C=C/C(O)=C\C=[O+]\[B-](F)(F)F: energy change -12.3 ± 0.8 kcal/mol
Start: C=CC(=O)CCOC.O=CO
→ C=CC(O)(CCOC)OC=O: energy change -5.3 ± 0.4 kcal/mol
→ COCCC(=O)CCOC=O: energy change -14.8 ± 0.5 kcal/mol
→ COCCC(=O)C(C=O)CO: energy change -2.7 ± 0.4 kcal/mol
Start: C#[N+][O-].CC(=O)/C=C/C1CO1
→ CC(=O)[C@H]1ON=C[C@@H]1[C@@H]1CO1: energy change -42.7 ± 0.8 kcal/mol
→ CC(=O)C1/C=C/CO/C=N\O1: energy change -17.3 ± 0.8 kcal/mol
→ [C-]#[N+]OCO/C=C/C=C(/C)O: energy change -2.1 ± 0.8 kcal/mol
Start: CC(=O)/C=C/CN.O=CO
→ CC(=O)CC(CN)OC=O: energy change -15.6 ± 0.7 kcal/mol
→ CC(=O)C(/C=C/N)C(O)O: energy change -6.0 ± 0.7 kcal/mol
→ CC(=O)C(CCN)OC=O: energy change -12.3 ± 0.7 kcal/mol